Substituent effects on [R]C=CC#N with silane (addition), calculated (gas phase, no zero-point energy; relative to separate molecules; lowest routes found; machine-learned potential)

R = phenyl: N#C/C=C\c1ccccc1.[SiH4] → [SiH3]N=C=CCc1ccccc1

| R | barrier (kcal/mol) | reaction energy (kcal/mol) |
|---|---|---|
| cyclobutyl | 48.0 ± 0.6 | -16.4 ± 0.6 |
| acetamido | 54.3 ± 0.6 | -13.2 ± 0.6 |
| hydroxy | 53.9 ± 0.4 | -11.6 ± 0.4 |
| H | 47.2 ± 0.3 | -20.0 ± 0.3 |
| phenyl | 50.5 ± 0.8 | -16.1 ± 0.8 |
| 2-hydroxyethyl | 48.3 ± 0.6 | -15.9 ± 0.6 |
| trimethylsilyl | 47.2 ± 0.6 | -17.9 ± 0.6 |
| formyl | 48.4 ± 0.5 | -19.4 ± 0.5 |
| propynyl | 52.5 ± 0.6 | -15.3 ± 0.6 |
| chloromethyl | 47.1 ± 0.5 | -19.8 ± 0.5 |
| 4-cyanophenyl | 51.2 ± 0.9 | -16.8 ± 0.9 |
| fluoro | 49.1 ± 0.4 | -21.2 ± 0.4 |
| methylsulfinyl | 44.4 ± 0.6 | -25.3 ± 0.6 |